Calculated start, saddle point and product (electronic energies, gas phase; ±0.5 kcal/mol)

CC1C(=N)NP1C → C=PC(C)C(=N)N

Reactant (Å):
C 0.79 -1.43 -0.45
C 0.55 0.01 -0.85
C 0.95 1.09 0.15
N 1.99 1.32 0.84
N -0.21 1.84 0.11
P -1.17 0.78 -0.87
C -2.03 -0.26 0.37
H 0.34 -1.66 0.51
H 0.38 -2.12 -1.19
H 1.86 -1.63 -0.37
H 1.03 0.22 -1.81
H 2.70 0.62 0.67
H -0.37 2.70 0.60
H -1.42 -0.45 1.25
H -2.94 0.25 0.68
H -2.32 -1.20 -0.09

Transition state (Å), 51.4 kcal/mol above it:
C 0.90 -1.37 -0.93
C 0.50 0.07 -1.10
C 0.69 1.04 0.01
N 0.82 0.67 1.30
N -0.12 2.07 -0.30
P -1.34 0.62 -0.81
C -1.70 -0.11 0.71
H 0.52 -1.79 -0.00
H 0.51 -1.97 -1.75
H 1.99 -1.48 -0.93
H 0.77 0.49 -2.06
H 1.36 -0.19 1.40
H -0.38 2.61 0.53
H -0.26 0.41 1.53
H -2.66 0.19 1.12
H -1.50 -1.18 0.81

Product (Å), at 15.1 kcal/mol:
C 0.94 -1.01 -0.67
C 0.13 0.28 -0.80
C 0.53 1.30 0.24
N 0.38 0.88 1.55
N 1.02 2.42 -0.14
P -1.73 0.12 -0.78
C -2.02 -1.46 -0.37
H 0.77 -1.51 0.28
H 0.69 -1.70 -1.47
H 2.00 -0.78 -0.73
H 0.36 0.76 -1.75
H -0.33 0.19 1.72
H 1.24 3.01 0.65
H 0.43 1.60 2.26
H -3.05 -1.79 -0.29
H -1.26 -2.22 -0.18

Bond lengths, start to saddle to product (Å; atoms in order): N5-P6 1.73, 1.95, 3.64; C7-H14 1.09, 1.74, 4.71; N4-H14 3.87, 1.13, 1.01